Calculated relative energies of isomers, kJ/mol (gas phase, electronic energies; best shapes found; ±1.9 kJ/mol)

| isomer | energy |
|---|---|
| C#CC1(CC)COC1=C | 0 |
| C#CC(C#C)(CC)CO | 43 |
| C#COCC(=C=C)CC | 94 |

---

| isomer | energy |
|---|---|
| C=C=C1O[C@@H](C)C[C@@H](C)C1=O | 0 |
| C#CC1=C(O)[C@H](C)C[C@H](C)O1 | 20 |
| C#C/C(O)=C(\O)C(C)/C=C/C | 89 |
| C[C@H]1C[C@@H](C)[C@@H]2OC=C=C2O1 | 125 |
| C#CC(=C=O)OC(C)CCC | 137 |